Computed reactions and their energies (electronic energies, gas phase; products apart; from a machine-learned potential, ±3 kJ/mol)

# CC1(O)C=CCC=C1N
  C[C@@]12C=CCC[C@]1(N)O2   reaction energy 43 kJ/mol
  C=C1C=CCC=C1N.O   reaction energy 40 kJ/mol  (loss of water)
  CC1(O)C=CCCC1=N   reaction energy -6 kJ/mol  ([1,3] hydrogen shift)
  C.Nc1ccccc1O   reaction energy -55 kJ/mol  (loss of methane)
  C[C@@]12O[C@@H]1CCC=C2N   reaction energy 56 kJ/mol
  CC1=C=CCC=C1N.O   reaction energy 238 kJ/mol  (loss of water)
  C=CC/C=C(/N)C(C)=O   reaction energy 56 kJ/mol